Lowest calculated barriers found (gas phase, no zero-point energy; products apart; machine-learned potential)

reactant: C=CC(OC#N)C(C)C
product: CC(C)/C=C/CN=C=O
barrier: 74 ± 3 kJ/mol
reaction energy: -96 ± 3 kJ/mol

reactant: C=CC(OC#N)C(C)C
product: C=C=CC(C)C.N=C=O
barrier: 183 ± 3 kJ/mol
reaction energy: 19 ± 3 kJ/mol

reactant: C=CC(OC#N)C(C)C
product: C=C=CC(C)C.N#CO
barrier: 267 ± 3 kJ/mol
reaction energy: 123 ± 3 kJ/mol

reactant: S=C=C1NC2=C1S2
product: S=C=C1N[C]C1=S
barrier: 14 ± 2 kJ/mol
reaction energy: -138 ± 2 kJ/mol

reactant: S=C=C1NC2=C1S2
product: [S+]#CC1=C=C([S-])N1
barrier: 28 ± 3 kJ/mol
reaction energy: -71 ± 9 kJ/mol